Isomers, calculated energies in kcal/mol (gas phase, electronic energies; best shapes found; machine-learned potential, ±0.6 kcal/mol)

isomer,energy
CCPC/C(C)=N\O,0
CCPC/C(C)=[NH+]/[O-],12
CCP1CC1(C)NO,14
C=C(CPCC)NO,15
CCPCC1(C)NO1,17

isomer,energy
CCC(C#N)NC,0
CC/C(C=N)=N\C,10
CNC1(C=N)CC1,24
CCC(=C=N)NC,28
CC/C([C]N)=N\C,45

isomer,energy
CC1=C(C=S)CNC1,0
CC(C=N)=C1CSC1,8
C/N=C(\C)C1=CSC1,12
C=C(C=S)C1(C)CN1,26
CC1(C2=CSC2)CN1,27
CC/C(C=S)=C1\CN1,31

isomer,energy
C1CC2COCN2CN1,0
C=C1CCNCN1CO,1
C=NCCC(=C)NCO,12
C=NCC/C(C)=N/CO,13

isomer,energy
CC1C=CC(F)=NC1,0
CN1C=CC=CC1F,3
CN1CC=CC=C1F,14
C=C/C=C\C(F)=N\C,19
CN1[C@@H]2CC=C[C@@]21F,32
C[N+]1=C(F)CC=C[CH-]1,39
C=[N+]1CCC=C[C-]1F,42

isomer,energy
CC(C)C1=CC1=O,0
C/C=C1C=C/1OC,35
C[C@@H]1C[C@]12C=C2O,38